Easiest reactions found, calculated (gas phase, electronic energies; reactants and products apart; closed-shell steps only)

From CON(CCN)C(=O)/N=C/F
- C=O.NCC/N=C(O)\N=C\F: energy change -9.7 ± 0.8 kcal/mol, barrier 53.7 ± 0.8 kcal/mol  (loss of formaldehyde)
- C=CN(OC)C(=O)/N=C/F.N: energy change 13.4 ± 0.8 kcal/mol, barrier 69.2 ± 0.8 kcal/mol  (loss of ammonia)


From C=CO[SiH3].CC(=S)OCN
- CC1(OCN)[SiH2]OCCS1: energy change -27.7 ± 0.7 kcal/mol, barrier 64.6 ± 0.7 kcal/mol


From CC(=S)N1CN1.NC1=C(N)CC1
- C[C@H](S[C@]1(N)CCC1=N)N1CN1: energy change -18.1 ± 0.8 kcal/mol, barrier 24.4 ± 0.8 kcal/mol  (addition)


From C#COC(=N)Cl.Clc1nnn[nH]1
- C=C=O.N=C(Cl)n1nnc(Cl)n1: energy change -35.8 ± 0.8 kcal/mol, barrier 40.5 ± 0.8 kcal/mol


From CCC(C)(C=O)CON
- CC[C@]1(C)CON[C@H]1O: energy change -7.4 ± 0.6 kcal/mol, barrier 30.8 ± 0.6 kcal/mol
- CCC1(C)CONOC1: energy change 24.5 ± 0.6 kcal/mol, barrier 72.9 ± 2.1 kcal/mol
- C/C=C(/C)CON.C=O: energy change 31.1 ± 0.6 kcal/mol, barrier 76.9 ± 0.6 kcal/mol  (loss of formaldehyde)
- C=C(CC)CON.C=O: energy change 32.1 ± 0.7 kcal/mol, barrier 79.4 ± 0.7 kcal/mol  (loss of formaldehyde)
- CCC(C)CONC=O: energy change -8.3 ± 0.6 kcal/mol, barrier 88.8 ± 0.7 kcal/mol


From C[C@](Cl)(O[C@H]1CO1)SN
- CC(Cl)(OCC=O)SN: energy change -18.1 ± 0.6 kcal/mol, barrier 57.6 ± 0.7 kcal/mol
- C=C(Cl)SN.OC1CO1: energy change 19.0 ± 0.6 kcal/mol, barrier 72.5 ± 0.6 kcal/mol


From C=C1SC(=O)C1C
- C=C=S.CC=C=O: energy change 43.5 ± 0.5 kcal/mol, barrier 58.0 ± 0.5 kcal/mol  (retro-[2+2] cycloaddition)
- C=C=CC.O=C=S: energy change 14.4 ± 0.5 kcal/mol, barrier 60.5 ± 0.5 kcal/mol  (retro-[2+2] cycloaddition)
- C=C1SC1C.[C-]#[O+]: energy change 23.0 ± 0.5 kcal/mol, barrier 64.0 ± 2.1 kcal/mol  (loss of carbon monoxide)
- C=C(S)C(C)=C=O: energy change 15.6 ± 0.5 kcal/mol, barrier 64.9 ± 0.5 kcal/mol
- CC(=S)C(C)=C=O: energy change 5.0 ± 0.5 kcal/mol, barrier 84.2 ± 0.5 kcal/mol
- C=C1SC(O)=C1C: energy change 21.9 ± 0.5 kcal/mol, barrier 84.9 ± 0.5 kcal/mol


From C=CC1=C(C)C(C)O1
- C=CC(=O)/C(C)=C/C: energy change -20.9 ± 0.3 kcal/mol, barrier 27.8 ± 0.3 kcal/mol  (ring opening)
- C=CC(=O)/C(C)=C\C: energy change -18.6 ± 0.3 kcal/mol, barrier 32.7 ± 0.3 kcal/mol  (ring opening)
- C=C1/C(=C\C)OC1C: energy change -0.9 ± 0.3 kcal/mol, barrier 43.7 ± 0.3 kcal/mol  ([1,5] hydrogen shift)
- C[C@H]1OC2=CC[C@@]21C: energy change 40.3 ± 0.3 kcal/mol, barrier 62.6 ± 0.3 kcal/mol  (ring closure (ring of 4))
- C=CC#CC.CC=O: energy change 18.1 ± 0.3 kcal/mol, barrier 76.2 ± 0.4 kcal/mol  (retro-[2+2] cycloaddition)